Isomers by computed energy, kcal/mol (gas phase, no zero-point energy; best shapes found; machine-learned potential, ±0.8 kcal/mol)

BrCOC1BCOC=N1  0.0
BrCOC1B2COCN21  20.9
[C-]#[N+]C(BCO)OCBr  23.1

CCC(=O)/C(O)=C/c1ccc(F)cc1  0.0
CCC(=O)C(=O)Cc1ccc(F)cc1  2.2
CCC(=O)C(=O)/C=C1/C=CC(F)=CC1  28.0

CC1CC(Br)=C(/N=C/O)O1  0.0
CC1CC(Br)=C(/N=C\O)O1  0.3
CC1(Br)C=CO/C1=N/CO  9.8
OC/N=C1/O[C@@H]2C[C@@]1(Br)C2  27.1

CCC1=N/C(=C\Cl)CC(C)S1  0.0
CCC1=N[C@@]2(CS1)[C@H](C)[C@H]2Cl  10.9
C=CC/C(=C\Cl)NC(=S)CC  17.5
CCC(=S)/N=C1\C[C@H](C)[C@H]1Cl  21.1
CC/C(S)=N/C1=C[C@H](C)[C@H]1Cl  27.1